Calculated relative energies of isomers, kJ/mol (gas phase, no zero-point energy; best shapes found)

| isomer | energy |
|---|---|
| CC(C#N)(CN)CN | 0 |
| CC(N)(C#N)CCN | 3 ± 2 |
| CC1(CN)CNC1=N | 52 ± 2 |
| CC(=C=NCN)CN | 126 ± 2 |
| CC1(CN)[C]NNC1 | 236 ± 2 |

---

| isomer | energy |
|---|---|
| CCC1=CCNCC1 | 0 |
| C=C/C(=C\CN)CC | 58 ± 2 |
| C=NC/C=C(\C)CC | 72 ± 2 |

---

| isomer | energy |
|---|---|
| O=NP/C=C(/O)C=S | 0 |
| O=C1[C@H](S)[C@H]1/P=N/O | 62 ± 9 |
| O=NO/C(C=P)=C/S | 79 ± 9 |
| O=NP[C@H]1C(=O)[C@@H]1S | 102 ± 9 |

---

| isomer | energy |
|---|---|
| C=C(F)C(=C)NC | 0 |
| C=C(F)/C(C)=N\C | 1 ± 2 |
| CNC1=C(F)CC1 | 41 ± 2 |